Addition, calculated barrier (gas phase, no zero-point energy; relative to separate molecules; closed-shell steps only; from a machine-learned potential)

(barrier; kcal/mol)
- CB1[C@H]2[C@@H](C)[C@@H]12.N=C1C(=N)C1Br → CC1C2C1[B-]2(C)/[NH+]=C1\C(=N)C1Br: -0.5 ± 0.9
- BO.OCF → [OH2+][BH2-]OCF: 10.2 ± 0.3
- C=[N+](C)[O-].CO → COCN(C)O: 23.5 ± 0.5
- CC(=O)CO.CNC → CN(C)C(C)(O)CO: 23.6 ± 0.6
- Nc1ccccc1.O=CCO → OCC(O)Nc1ccccc1: 30.9 ± 0.8
- O=[O+][O-].OCc1cccs1 → OCc1cc(OOO)cs1: 36.1 ± 2.1
- N=C=C(O)CS.OC/N=C(\O)P → N=C(/C(O)=C/S)C(O)(P)NCO: 37.4 ± 0.8
- C=CP(C)N.ONC/N=C/F → C[C@H]([C@@H](F)/N=C\NO)P(C)N: 37.8 ± 0.8
- C=P.N#CCO → N#CCOCP: 40.7 ± 0.4
- C#CCO.CC(=O)O → CC(O)(O)C=C=CO: 41.6 ± 0.3
- C=CO.OCc1ccncc1 → C[C@H](O)[C@H]1C=NC=C/C1=C\O: 44.1 ± 0.8
- C#N.OCc1ccco1 → N#C[C@H]1C=C[C@H](CO)O1: 44.3 ± 0.6
- C=CO.OCc1ccccc1 → C[C@H](O)[C@H]1C=CC=C/C1=C/O: 45.7 ± 0.5
- CNC.N#Cc1ccc(CO)cc1 → CN(C)C(=N)c1ccc(CO)cc1: 47.3 ± 0.9
- C1=CCC=C1.C=C(C)CO → C=C(C)COC1C=CCC1: 50.3 ± 0.4
- C=C/C=C/OC.OCBr → C/C=C\[C@H](OC)[C@H](O)Br: 50.5 ± 0.6
- C#N.COCCO → COCCOC=N: 52.6 ± 0.5
- C=CC=C.CS(=O)CO → C/C=C\CCS(=O)CO: 55.5 ± 0.6
- C=CC(=C)C.CO → C=CC(C)COC: 57.3 ± 0.3
- OCC(F)F.c1ccncc1 → FC(F)COC1CC=CC=N1: 64.6 ± 0.8
- CP(C)CO.c1c[nH]cn1 → CP(C)[C@H](O)[C@@H]1N=CCN1: 67.9 ± 0.7
- OCC(F)F.c1ccncc1 → OCC(F)(F)C1C=CCC=N1: 73.2 ± 0.8
- C#N.OCC(F)F → C=NOCC(F)F: 83.7 ± 0.5
- C#N.CC(C)CO → CC(C)(C=N)CO: 90.9 ± 0.6
- CNC.CS(=O)(=O)CO → CNCO[SH](C)(=O)CO: 101.5 ± 0.6